O=C(O)/C=C/O with 8 partners: lowest calculated barriers found (gas phase, no zero-point energy; reactants and products apart; machine-learned potential, ±0.5 kcal/mol)

| partner | products | barrier (kcal/mol) | reaction energy (kcal/mol) |
|---|---|---|---|
| hydrogen cyanide | N=CC(C=O)C(=O)O | 24.7 | -8.5 |
| methylamine | CNC(O)CC(=O)O | 37.7 | -18.6 |
| furan | O=C(O)[C@@H]1[C@@H](O)[C@H]2C=C[C@@H]1O2 | 26.6 | -5.7 |
| performic acid | O=C(O)[C@@H]1O[C@H]1O.O=CO | 20.6 | -45.3 |
| silane | OC/C=C(/O)O[SiH3] | 34.4 | -19.1 |
| hydrazine | NNC(O)(O)/C=C/O | 37.6 | +0.2 |
| phosphine | O=C(O)CC(O)P | 47.9 | -17.6 |
| methyl vinyl ether | CO[C@@H](C)[C@@H](C=O)C(=O)O | 22.0 | -24.4 |